Isomers, calculated energies in kcal/mol (gas phase, no zero-point energy; best shapes found; ±0.7 kcal/mol)

| isomer | energy |
|---|---|
| C=C(CCl)/N=C(\C)NCC=N | 0.0 |
| C=C(CCl)N1NCCN=C1C | 18.1 |
| C=C/N=C(/C)N(N)C(=C)CCl | 34.5 |
| C=C=NCCN/N=C(/C)CCl | 39.0 |
| C=NC(C)N(N=C)C(=C)CCl | 42.2 |

| isomer | energy |
|---|---|
| COP(=O)(OC)C(C)CNC(C)=O | 0.0 |
| COP(=O)(OC)C(C)C/N=C(\C)O | 15.3 |
| C=C(O)NCC(C)P(=O)(OC)OC | 25.5 |
| COP1(O)(OC)C(C)CN1C(C)=O | 32.7 |

| isomer | energy |
|---|---|
| CC1=CC(CP)=C(C)C1 | 0.0 |
| CC1=CC(CP)C(C)=C1 | 2.6 |
| CC#CC1CPC1(C)C | 27.7 |
| C=C(C)C(C#CC)CP | 36.6 |
| C=C=C1C(CP)C1(C)C | 51.7 |

| isomer | energy |
|---|---|
| C=C=COCB(C)PC | 0.0 |
| C=C=COCBCPC | 11.2 |
| C=C/C=[O+]\C=[BH-]/CPC | 19.7 |

| isomer | energy |
|---|---|
| C=C/C(N)=N\C1(C)CS1 | 0.0 |
| C=C/C(N)=N\C(=C)SC | 3.3 |
| C#C/C(N)=N\C(C)SC | 19.5 |
| C=C=C(N)/N=C(\C)SC | 20.0 |
| C=C=C([NH-])/[NH+]=C(\C)SC | 59.1 |

| isomer | energy |
|---|---|
| COP(=O)(OC)OC(C)CC(C)=O | 0.0 |
| C=C(O)CC(C)OP(=O)(OC)OC | 11.4 |
| COP1(O)(OC)OC(C)=CC(C)O1 | 27.7 |